Calculated barriers for different R in [R]C(C=C)OC#N (gas phase, electronic energies; lowest routes found; ±0.6 kcal/mol)

R = bromo: C=CC(Br)OC#N → O=C=N[C@H]1C[C@@H]1Br

barrier, kcal/mol
C=CC(OC#N)SC → CS[C@H]1C[C@@H]1N=C=O: 37.6
C=CC(S)OC#N → O=C=N[C@H]1C[C@@H]1S: 41.1
C=CC([SiH3])OC#N → O=C=N[C@H]1C[C@@H]1[SiH3]: 43.1
C=CC(CN)OC#N → NC[C@H]1C[C@@H]1N=C=O: 47.0
C=CC(Cl)OC#N → O=C=N[C@H]1C[C@@H]1Cl: 48.1
C=CC(Br)OC#N → O=C=N[C@H]1C[C@@H]1Br: 48.6
C=CC(CO)OC#N → O=C=N[C@H]1C[C@@H]1CO: 48.9
C=CC(COC)OC#N → COC[C@H]1C[C@@H]1N=C=O: 49.3
C=CCOC#N → O=C=NC1CC1: 49.9
C=CC(OC#N)C(F)(F)F → O=C=N[C@H]1C[C@@H]1C(F)(F)F: 51.5